Easiest computed reactions found for CN(C)/C=C/C#N, by partner (gas phase, no zero-point energy; relative to separate molecules; ±0.7 kcal/mol)

- hydrogen bromide → CN(C)C(Br)CC#N (barrier 5.9 kcal/mol, reaction energy -16.7 kcal/mol)
- formic acid → CN(C)C(CC#N)OC=O (barrier 15.9 kcal/mol, reaction energy -9.3 kcal/mol)
- cyclopentadiene → CN(C)[C@H]1[C@H](C#N)[C@@H]2C=C[C@H]1C2 (barrier 25.6 kcal/mol, reaction energy -19.2 kcal/mol)
- imidazole → CN(C)[C@H](CC#N)[C@H]1C=NC=N1 (barrier 29.7 kcal/mol, reaction energy 2.5 kcal/mol)
- vinyl alcohol → C=COC(=N)/C=C/N(C)C (barrier 42.8 kcal/mol, reaction energy -7.8 kcal/mol)
- water → CN(C)C(O)CC#N (barrier 43.1 kcal/mol, reaction energy -7.0 kcal/mol)